Isomers by computed energy, kcal/mol (electronic energies, gas phase; best shapes found; from a machine-learned potential)

C/C=C(\C)CCC=O  0.0
C=C(C)C(C)CC=O  0.1 ± 0.3
C[C@@H]1C[C@@]1(C)CC=O  6.5 ± 0.3
C=CO[C@]1(C)C[C@H]1C  22.6 ± 0.3

---

C=C1CP(CCC)CC1=O  0.0
C=C1CP(CCC)OC1=C  3.1 ± 0.7
C#CC1(C)CP(CCC)O1  37.0 ± 0.7
C#CCC1CP(CCC)O1  37.2 ± 0.7
C=C1CC12CP(CCC)O2  44.3 ± 0.7

---

CON1[C]C=CC(O)C1  0.0
CON1CC2CC=C1O2  27.7 ± 0.6
CON1C[C@H]2O[C@@]13C[C@H]23  45.7 ± 0.6

---

O=C1CCC([NH2+][B-](F)(F)F)O1  0.0
O=C(O)CC/C=[NH+]/[B-](F)(F)F  5.0 ± 0.8
OC1(O)CCC=[N+]1[B-](F)(F)F  7.5 ± 0.8